Calculated barriers (gas phase, electronic energies; from a machine-learned potential, ±0.6 kcal/mol)

CN(N=S)[C:1](C)([CH3:2])[Br:3] → CN(N=S)[C:1](C)=[CH2:2].[BrH:3] (loss of hydrogen bromide): broken C1-Br3, C2-H4; formed Br3-H4; activation energy 33.6 kcal/mol

CC(C)(Br)[N:2](N=[S:3])[CH3:1] → CC(C)(Br)/[N:2]=N/[S:3][CH3:1] ([1,3] shift of a group): broken C1-N2; formed C1-S3; activation energy 51.5 kcal/mol

C[N:1](N=[S:2])[C:3](C)(Br)[CH3:4] → C/[N:1]=N\[SH:2].C[C:3](Br)=[CH2:4] (fragmentation): broken N1-C3, C4-H5; formed S2-H5; activation energy 61.5 kcal/mol

C[N:1]([N:2]=S)[C:3](C)(C)Br → C/[N:1]=[N+:2](\[S-])[C:3](C)(C)Br ([1,2] shift of a group): broken N1-C3; formed N2-C3; activation energy 65.1 kcal/mol

CC(C)(Br)[N:2]([CH3:1])[N:3]=S → CC(C)(Br)/[N:2]=[N+:3](/[S-])[CH3:1] ([1,2] shift of a group): broken C1-N2; formed C1-N3; activation energy 77.8 kcal/mol